[3,3] sigmatropic shift, calculated (gas phase, no zero-point energy; closed-shell steps only)

reaction energy, barrier in kJ/mol
- C=CCC(=C)C(=S)S → C=C=C(S)SCC=C: 101 ± 2, 195 ± 2
- C=CCCC(=O)C(=O)CC(F)F → C=CCOC(=C)C(=O)CC(F)F: 72 ± 4, 224 ± 4
- C=C(C)C(O)CC#N → C=C=NC/C(C)=C/O: 122 ± 2, 214 ± 2
- C=C(C)CC(CC)N=N → C=C(C)CN/N=C\CC: 7 ± 3, 207 ± 3
- C=C1CC1C(=O)N=C=O → O=C=NC(=O)CC1=CC1: 70 ± 3, 192 ± 3
- C#CCCC(=O)C(=O)CB(O)O → C=C=COC(=C)C(=O)CB(O)O: 85 ± 4, 213 ± 4
- C=C(OC#CC)C1=CC1 → C=C=C1CC1C(C)=C=O: -155 ± 2, 127 ± 2
- C=CC1C/C(=C\C)OC1(F)F → C=C1OC(F)(F)C=CCC1C: 16 ± 3, 185 ± 3
- C=C(C)C(O)(S)N1NCC1=S → C/C(CSC1=NNC1)=C(/O)S: 19 ± 3, 104 ± 3
- C=Nc1nocc(CS)ss1 → C=NC(=S)N1OC1C(=S)CS: 66 ± 3, 136 ± 3
- CC1=CC1C(=O)C#N → CC1=CC1N=C=C=O: 195 ± 2, 208 ± 3
- CC(=O)C(=O)Cc1ccc(C(F)(F)F)cc1 → C=C1C=CC(C(F)(F)F)=CC1OC(C)=C=O: 271 ± 5, 302 ± 5